Calculated reactions, lowest barriers found (gas phase, no zero-point energy; reactants and products apart; closed-shell steps only)

CNC.COP(=O)(OC)OC

| product | barrier (kcal/mol) | reaction energy (kcal/mol) |
|---|---|---|
| CN(C)C.COP(=O)(O)OC | 52.9 ± 0.8 | -8.0 ± 0.8 |
| C.COP(=O)([O-])OC[NH+](C)C | 76.6 ± 0.8 | -11.3 ± 0.8 |

* * *

CCO.COP(=O)(OC)OCC(C)=O

| product | barrier (kcal/mol) | reaction energy (kcal/mol) |
|---|---|---|
| CCOP(O)(OC)(OC)OCC(C)=O | 29.9 ± 1.0 | 10.2 ± 1.0 |

* * *

C=[O+][O-].COP(=O)(OC)OCB(O)O

| product | barrier (kcal/mol) | reaction energy (kcal/mol) |
|---|---|---|
| COP1(OC)(OCB(O)O)OCOO1 | -1.7 ± 1.0 | -30.9 ± 1.0 |

* * *

C=[O+][O-].COP(=O)(OC)OCC1CCC1

| product | barrier (kcal/mol) | reaction energy (kcal/mol) |
|---|---|---|
| COP(=O)(OC)OC[C@@H]1CC[C@H]1COO | 23.0 ± 1.1 | -54.0 ± 1.1 |

* * *

C=[O+][O-].COP(=O)(OC)OC

| product | barrier (kcal/mol) | reaction energy (kcal/mol) |
|---|---|---|
| COP1(OC)(OC)OCOO1 | -1.8 ± 0.8 | -31.9 ± 0.8 |
| COOCOP(=O)(OC)OC | 43.9 ± 0.8 | -51.1 ± 0.8 |
| COP(=O)(OC)OCC[OH+][O-] | 50.8 ± 0.8 | -23.6 ± 0.8 |

* * *

C=[O+][O-].COP(=O)(OC)OCCCO

| product | barrier (kcal/mol) | reaction energy (kcal/mol) |
|---|---|---|
| COP1(OC)(OCCCO)OCOO1 | 3.2 ± 1.0 | -24.2 ± 1.0 |
| C=O.COP(=O)(OCCCO)[O+](C)[O-] | 27.5 ± 1.0 | 16.4 ± 1.0 |

* * *

C#[N+][O-].CCCOP(=O)(OC)OC

| product | barrier (kcal/mol) | reaction energy (kcal/mol) |
|---|---|---|
| CCCOP(=O)(OC)OC/C=N\O | 51.1 ± 0.9 | -33.2 ± 0.9 |
| C=CC.COP(=O)(OC)O/C=N\O | 54.3 ± 1.0 | -6.7 ± 0.9 |
| C#N.COP(=O)(OC)OCC(C)O | 67.2 ± 0.9 | -52.2 ± 0.9 |

* * *

C#[N+][O-].COP(=O)(OC)OC

| product | barrier (kcal/mol) | reaction energy (kcal/mol) |
|---|---|---|
| C#N.COP(=O)(OC)[O+](C)[O-] | 67.1 ± 0.8 | 55.4 ± 0.8 |
| [CH]N(O)COP(=O)(OC)OC | 82.7 ± 0.8 | 9.4 ± 0.8 |

* * *

COP(=O)(OC)OC.NN

| product | barrier (kcal/mol) | reaction energy (kcal/mol) |
|---|---|---|
| COP(O)(NN)(OC)OC | 42.1 ± 0.7 | 15.5 ± 0.7 |
| CNN.COP(=O)(O)OC | 56.2 ± 0.7 | -6.9 ± 0.7 |
| CO.COP(=O)(NN)OC | 56.9 ± 0.7 | 6.7 ± 0.7 |

* * *

COP(=O)(OC)OCCC(C)=O.NN

| product | barrier (kcal/mol) | reaction energy (kcal/mol) |
|---|---|---|
| COP(O)(NN)(OC)OCCC(C)=O | 44.7 ± 1.0 | 12.1 ± 1.0 |

* * *

COP(=O)(OC)OCS(C)(=O)=O.[N-]=[N+]=N

| product | barrier (kcal/mol) | reaction energy (kcal/mol) |
|---|---|---|
| COP1(OC)(OCS(C)(=O)=O)NN=NO1 | 41.6 ± 1.1 | 29.4 ± 1.1 |
| COP1(OC)(OCS(C)(=O)=O)N=NNO1 | 68.1 ± 1.1 | 50.9 ± 1.1 |
| CN=[N+]=[N-].COP(=O)(O)OCS(C)(=O)=O | 68.2 ± 1.1 | -7.0 ± 1.1 |
| CN=[N+]=[N-].COP(=O)(OC)OCS(=O)O | 84.4 ± 2.3 | 11.2 ± 1.1 |

* * *

COP(=O)(OC)OCC(C)C.[N-]=[N+]=N

| product | barrier (kcal/mol) | reaction energy (kcal/mol) |
|---|---|---|
| COP(O)(N=[N+]=[N-])(OC)OCC(C)C | 28.9 ± 1.0 | 19.5 ± 1.0 |
| COP1(OC)(OCC(C)C)N=NNO1 | 71.9 ± 1.0 | 53.5 ± 1.0 |